Calculated start, saddle point and product (gas phase, electronic energies; from a machine-learned potential, ±2 kJ/mol)

C=C(F)S/N=C\N → CC(F)=S=NC=N ([1,6] hydrogen shift)

Start (Å)
C -0.59 2.00 -1.50
C -1.10 0.78 -1.49
F -2.13 0.43 -2.30
S -0.66 -0.63 -0.55
N 0.63 0.06 0.31
C 1.10 -0.63 1.28
N 0.70 -1.87 1.69
H -1.00 2.74 -2.16
H 0.23 2.22 -0.84
H 1.93 -0.21 1.82
H 1.01 -2.17 2.60
H -0.21 -2.20 1.41

Saddle point (Å), 132 kJ/mol above the start
C -0.86 1.08 -0.37
C -0.88 0.03 -1.30
F -2.00 -0.24 -1.97
S 0.33 -1.11 -1.53
N 1.56 -0.86 -0.49
C 1.34 -0.64 0.81
N 0.17 -0.54 1.40
H -1.75 1.70 -0.37
H 0.08 1.63 -0.37
H 2.27 -0.56 1.38
H 0.29 -0.36 2.40
H -0.64 0.38 0.67

Product (Å), +101 kJ/mol from the start
C -0.97 1.14 -0.31
C -0.93 -0.02 -1.20
F -2.03 -0.26 -1.92
S 0.30 -1.08 -1.46
N 1.58 -0.78 -0.57
C 1.46 -0.68 0.79
N 0.37 -0.76 1.46
H -1.67 1.87 -0.70
H 0.03 1.56 -0.23
H 2.44 -0.57 1.26
H 0.57 -0.73 2.45
H -1.25 0.81 0.69

Changing bonds at start, saddle and product (Å; atoms numbered as listed): N7-H12 1.01, 1.42, 2.38; C1-H12 5.12, 1.27, 1.09